Loss of hydrogen bromide: 12 computed examples (gas phase, no zero-point energy; closed-shell steps only)

(barrier; kJ/mol)
- C[C@@H]1C[C@@H]1[C@](N)(F)Br → Br.C[C@@H]1C[C@@H]1C(=N)F: 71 ± 3
- COC(C)/C(F)=N/CBr → Br.C=N/C(F)=C(\C)OC: 225 ± 3
- CC(N=S)C(=O)Br → Br.CC(=C=O)N=S: 176 ± 9
- C/C(O)=C(/N)Br → Br.CC(O)=C=N: 194 ± 2
- CC(Br)CCC=O → Br.C/C=C/CC=O: 215 ± 2
- B[C@@]12NN1[C@@H](Br)[C@]2(C)Br → B[C@@]12NN1[C@@H](Br)C2=C.Br: 208 ± 3
- CC(Br)CCC=O → Br.C/C=C\CC=O: 238 ± 2
- BrC1CCCO1 → Br.C1=COCC1: 145 ± 2
- B[C@@]12NN1[C@@H](Br)[C@]2(C)Br → Br.CC1=C(Br)[N+]23[BH2-]C12N3: 224 ± 3
- C[C@@H]1C=C[C@@](O)(Br)[C@H]1S → Br.CC1=CC=C(O)C1S: 117 ± 3
- CC(Br)CCC=O → Br.C=CCCC=O: 214 ± 2
- C=C(C)C1=NC(Br)N=NC1 → Br.C=C(C)c1cnncn1: 99 ± 3